Calculated reactions (gas phase, no zero-point energy; from a machine-learned potential, ±0.8 kcal/mol)

Reactions of C/C(OCN)=C(/C)C(C)CF
1. C/C(O)=C(/C)C(C)CF.C=N; barrier 49 kcal/mol